Calculated barriers (gas phase, electronic energies; machine-learned potential)

Reactant: C=C[C@H]1O[C@@H](C)[C@]1(N)CC
Product: C/C=C\OC(C)C(=N)CC
Barrier: 37.3 ± 0.7 kcal/mol

Reactant: C=C[C@H]1O[C@@H](C)[C@]1(N)CC
Product: C=C/C=C(\N)CC.CC=O
Barrier: 60.7 ± 2.1 kcal/mol

Reactant: C=C[C@H]1O[C@@H](C)[C@]1(N)CC
Product: CC[C@]12N[C@@H](C)[C@H]1O[C@H]2C
Barrier: 81.4 ± 0.7 kcal/mol